Calculated relative energies of isomers, kJ/mol (gas phase, electronic energies; best shapes found; machine-learned potential)

O/N=C(/Cl)C1(O)CNCCO1  0
OCCN/C=C(O)/C(Cl)=N\O  22 ± 3
O=C(CNCCO)/C(Cl)=N\O  32 ± 3
O=CCNC/C(O)=C(/Cl)NO  47 ± 3
O=N/C(Cl)=C(/O)CNCCO  69 ± 3

OC1C(Br)=C(C[SiH3])SN1O  0
OC1NOSC(C[SiH3])=C1Br  24 ± 3
O=N[C@@H](O)[C@@H](Br)C(=S)C[SiH3]  42 ± 3
O=N[C@@H](O)[C@@H](Br)/C(S)=C/[SiH3]  51 ± 3
O=N[C@H]1O[C@](S)(C[SiH3])[C@@H]1Br  95 ± 3
O=[NH+][C@@H]([O-])[C@@H](Br)C(=S)C[SiH3]  168 ± 3

CCC(C)=C1CCC1  0
C=C(CC)C1CCC1  4 ± 1
CC/C=C/C1(C)CC1  9 ± 1
C=CC(C)C1CCC1  10 ± 1
CC1(C2CCC2)CC1  30 ± 1

CO[C@@]1(/C=N/O)C[C@@H]1C  0
CO/C(=C\N=O)C(C)C  0
C=CC/C(=C\NO)OC  31 ± 3

CC/C(Cl)=N/C(C)CC  0
C/C=C(\Cl)NC(C)CC  45 ± 3
CCC(C)NC1(Cl)CC1  82 ± 3

BC(=C)CS  0
[SH+]=CC1[BH2-]C1  3 ± 2
SCC1BC1  60 ± 2

CS[C@@H]1NC[C@@]1(O)Br  0
COC(Br)(C=S)CN  7 ± 3
CO[C@@]1(Br)CN[C@H]1S  40 ± 2
C[OH+][C-](Br)CNC=S  228 ± 2

C/C=C/C(=O)N(O)S  0
C=C(C)C(=O)N(O)S  14 ± 2
CC1=CC1(O)N(O)S  198 ± 2

CC=C=NNC1CC=NC1  0
CC#CN1N[C@@H]2CN[C@H]1C2  49 ± 3
C/C=[C-]/[N+]1=N[C@@H]2CN[C@H]1C2  97 ± 3
CC#CN1[NH2+][C@H]2[CH-][C@@H]1NC2  353 ± 3

CS[Si@@]1(C)CS[C@H](C)O1  0
CS[Si]1(C)CSCCO1  14 ± 3
C=CSC[Si](C)(O)SC  47 ± 3
C=CO[Si](C)(CS)SC  77 ± 3
CS[SiH](C)CSC(C)=O  121 ± 3